Loss of ethane, calculated (gas phase, no zero-point energy; products apart; closed-shell steps only; ±0.6 kcal/mol)

(reaction energy, barrier; kcal/mol)
C=C(NOC)N/C(=C/N)CC | C=C(N=C=CN)NOC.CC | 33 | 109
C=C[Si](C)(O)CC | C=C[Si](=C)O.CC | 52 | 89
C=CC[Si@@H](C=C)[C@@H](O)CC | C=CC[SiH](C=C)C=O.CC | 17 | 89
CC[Si](O)(CO)OC | CC.CO[Si]1(O)CO1 | 15 | 61
CCC(O)C(O)=C=C=S | CC.O=CC(O)=C=C=S | 18 | 86
CCOC(P)(CC)OC | CC.CCOC(=P)OC | 13 | 89